Computed reactions, easiest found (electronic energies, gas phase; products apart; closed-shell steps only)

**NC1CC=C(O)CC1**

| product | reaction energy (kcal/mol) | barrier (kcal/mol) |
|---|---|---|
| O[C@@]12CC[C@@H](CC1)N2 | -3.8 ± 0.6 | 74.7 ± 0.6 |
| NC1CC=C=CC1.O | 59.2 ± 0.6 | 91.3 ± 0.6 |
| CCC(N)CC=C=O | 15.7 ± 0.6 | 91.7 ± 0.6 |

---

**C=CC(C=C)OC(C)=N**

| product | reaction energy (kcal/mol) | barrier (kcal/mol) |
|---|---|---|
| C=C/C=C\CNC(C)=O | -19.6 ± 0.6 | 37.5 ± 0.6 |
| CC(=N)O[C@H]1[C@H]2CC[C@H]21 | 11.2 ± 0.6 | 59.5 ± 0.6 |
| C=CC(O)C=C.CC#N | 9.8 ± 0.6 | 62.2 ± 0.6 |
| C#C.C/C=C/OC(C)=N | 36.4 ± 0.6 | 71.8 ± 0.6 |
| C=C[C@H]1OC(C)=N[C@@H]1C | -20.1 ± 0.6 | 75.3 ± 0.6 |
| C=CC1(OC(C)=N)CC1 | 6.0 ± 0.6 | 106.3 ± 2.3 |

---

**CC#C/C=C(\O)CBr**

| product | reaction energy (kcal/mol) | barrier (kcal/mol) |
|---|---|---|
| CC=C=CC(=O)CBr | -3.4 ± 0.6 | 39.7 ± 0.6 |
| CC=C=C/C(O)=C/Br | 6.2 ± 0.6 | 80.3 ± 0.6 |

---

**COC(C)(S)B1CCC=C1F**

| product | reaction energy (kcal/mol) | barrier (kcal/mol) |
|---|---|---|
| CC/C=C(/F)B1SC1(C)OC | 1.4 ± 0.8 | 33.6 ± 0.8 |
| CC(=S)B1CCC=C1F.CO | 16.8 ± 0.8 | 33.8 ± 0.8 |
| COC1(C)SB1CC/C=C/F | 5.0 ± 0.8 | 43.2 ± 0.8 |
| COC1(C)[S+]2[B-]13CCCC23F | -2.5 ± 0.8 | 51.4 ± 0.8 |
| C.COC(=S)B1CCC=C1F | 7.4 ± 0.8 | 68.1 ± 0.8 |
| C=C(S)B1CCC=C1F.CO | 15.0 ± 0.8 | 73.9 ± 0.8 |
| CC(C)(OS)B1CCC=C1F | 10.2 ± 0.8 | 83.2 ± 2.1 |